Isomers by computed energy, kJ/mol (gas phase, no zero-point energy; best shapes found)

| isomer | energy |
|---|---|
| C=C=C/C=C1/SC1(F)CCl | 0 |
| C=C=C=CC(=S)C(F)CCl | 4 ± 3 |
| C=C=C=C/C(S)=C(\F)CCl | 11 ± 3 |
| FC(CCl)C1=CC#CCS1 | 57 ± 3 |

---

| isomer | energy |
|---|---|
| C=CCC(C)CC(C)=O | 0 |
| C[C@]12CCCC[C@@]1(O)C2 | 12 ± 2 |
| C=CCC(C)(O)C(=C)C | 50 ± 2 |
| C=CC[C@]1(C)C[C@@]1(C)O | 91 ± 2 |

---

| isomer | energy |
|---|---|
| C=CC1=CCCC1=N | 0 |
| C/C=C1/C=CCC1=N | 2 ± 2 |
| C=CC1=C(N)CC=C1 | 12 ± 2 |
| C=CC1=CCC=C1N | 17 ± 2 |
| C=CC1=CC=CC1N | 40 ± 2 |

---

| isomer | energy |
|---|---|
| CC1C(N)=NNP1C | 0 |
| CP(C)/C=C(/N)N=N | 121 ± 2 |
| CP(C)CC(=N)N=N | 126 ± 2 |
| CP(C)/C=C(/[NH-])N=[NH2+] | 242 ± 9 |

---

| isomer | energy |
|---|---|
| C1N[C@H]2C[C@@H]1CS2 | 0 |
| SCC1CC=NC1 | 31 ± 2 |
| C1CN2CC1CS2 | 45 ± 2 |

---

| isomer | energy |
|---|---|
| CCC(=C=C=O)C(=O)O | 0 |
| C=CC(=C=CO)C(=O)O | 41 ± 2 |
| C/C=C(/C#CO)C(=O)O | 67 ± 2 |
| C[C@H]1C2=C=C(O)O[C@@]21O | 384 ± 2 |

---

| isomer | energy |
|---|---|
| CN1CCC(CF)C1 | 0 |
| C=C(CF)CN(C)C | 73 ± 2 |
| CN(C)C[C@H]1C[C@H]1F | 112 ± 2 |

---

| isomer | energy |
|---|---|
| C[SiH]1CNC=C(/C=C\S)C1 | 0 |
| C[SiH]1CNC/C(=C\C=S)C1 | 10 ± 3 |
| C[SiH]1C=C(/C=C/S)CNC1 | 18 ± 3 |
| C=C(C=C=S)C[SiH](C)CN | 72 ± 3 |
| C=C(CC=S)C[SiH](C)C=N | 73 ± 3 |
| C[Si@]12CNC[C@@]1(/C=C/S)C2 | 87 ± 3 |
| C[SiH]1C[NH+]2CC2(/C=C\[S-])C1 | 96 ± 3 |

---

| isomer | energy |
|---|---|
| S[C@H]1CC=C2OCC[C@@H]21 | 0 |
| C=C[C@H]1C(O)=CC[C@@H]1S | 17 ± 3 |
| C=C[C@@H]1[C@@H]2CC[C@@]1(O)S2 | 39 ± 3 |
| C[C@@H]1[C@@H]2[C@@H](S)C=C[C@@]21O | 56 ± 3 |
| C/C=C/C(S)CC=C=O | 60 ± 3 |
| C/C=C/C(O)=C\CC=S | 68 ± 3 |
| C=CC/C(O)=C\CC=S | 88 ± 3 |
| O[C@]12[C@@H]3C[C@H](S)[C@H]1[C@H]2C3 | 95 ± 3 |

---

| isomer | energy |
|---|---|
| CC/C(=C\C=O)OC | 0 |
| CC/C(=C/C=O)OC | 17 ± 2 |
| CCC1(OC)C=CO1 | 104 ± 2 |